Computed reactions, easiest found (gas phase, no zero-point energy; products apart)

{
  "reactant": "C[SiH2]C(O)(C=O)CCS",
  "reactions_kcal_mol": [
    {
      "product": "C[SiH2]O/C=C(/O)CCS",
      "reaction_energy": -14.6,
      "barrier": 34.9,
      "error": 0.7,
      "type": "[1,3] shift of a group"
    },
    {
      "product": "C[SiH2][C@@]1(O)CCS[C@H]1O",
      "reaction_energy": -7.8,
      "barrier": 36.6,
      "error": 0.6
    },
    {
      "product": "C=CS.C[SiH2]/C(O)=C/O",
      "reaction_energy": 29.7,
      "barrier": 57.0,
      "error": 0.6
    },
    {
      "product": "C[Si@@H](O)[C@H](C=O)CCS",
      "reaction_energy": -43.2,
      "barrier": 62.5,
      "error": 0.7
    },
    {
      "product": "C[SiH2]C(=O)CCS.[C-]#[O+].[H][H]",
      "reaction_energy": 28.8,
      "barrier": 67.4,
      "error": 0.7
    },
    {
      "product": "C[SiH2]/C(C=O)=C/CS.O",
      "reaction_energy": 11.0,
      "barrier": 72.9,
      "error": 0.6,
      "type": "loss of water"
    },
    {
      "product": "C=S.C[SiH2]C(C)(O)C=O",
      "reaction_energy": 26.3,
      "barrier": 87.5,
      "error": 2.1
    },
    {
      "product": "CCS.C[SiH2]C(=O)C=O",
      "reaction_energy": 21.2,
      "barrier": 96.6,
      "error": 0.6
    },
    {
      "product": "C=O.C[SiH2]C(=O)CCS",
      "reaction_energy": 23.6,
      "barrier": 102.8,
      "error": 0.7,
      "type": "loss of formaldehyde"
    }
  ]
}